Easiest reactions found, calculated (electronic energies, gas phase; products apart; closed-shell steps only; from a machine-learned potential)

Reactant: C#CC(C)(NN)SC
Product: C=C=C(C)NN.C=S
Barrier: 45 ± 1 kcal/mol
Reaction energy: 24 ± 1 kcal/mol

Reactant: C#CC(C)(NN)SC
Product: C#C/C(C)=N\N.CS
Barrier: 49 ± 2 kcal/mol
Reaction energy: 8 ± 1 kcal/mol

Reactant: C#CC(C)(NN)SC
Product: C=C=C(C)SC.N=N
Barrier: 53 ± 1 kcal/mol
Reaction energy: 15 ± 1 kcal/mol

Reactant: C#CC(C)(NN)SC
Product: CSC1(C)[C-]=C[NH+]1N
Barrier: 58 ± 1 kcal/mol
Reaction energy: 48 ± 1 kcal/mol